Lowest calculated barriers found (gas phase, no zero-point energy; products apart; ±3 kJ/mol)

CCN(C)OC(=O)C(C)O

| product | reaction energy (kJ/mol) | barrier (kJ/mol) | kind |
|---|---|---|---|
| C/C=N/C.CC(O)C(=O)O | -99 | 177 |  |
| C=NCC.CC(O)C(=O)O | -83 | 177 |  |
| C/C=N\C.CC(O)C(=O)O | -85 | 240 |  |
| CCN(C)O[C@]1(O)O[C@H]1C | +111 | 242 |  |
| CC=O.CCN(C)O.[C-]#[O+] | +122 | 255 |  |
| CC(O)C(=O)OCN(C)C | -120 | 307 |  |
| CCN(C)O/C(O)=C(/C)O | +109 | 349 | [1,3] hydrogen shift |